[R]C1=CC(=O)NC1=O with formic acid (addition): calculated barriers for 6 substituents R (gas phase, electronic energies; relative to separate molecules; lowest routes found; ±0.8 kcal/mol)

R = isopropenyl: C=C(C)C1=CC(=O)NC1=O.O=CO → C=C(C)[C@@H]1C(=O)NC(=O)[C@H]1OC=O

| R | barrier (kcal/mol) | reaction energy (kcal/mol) |
|---|---|---|
| hydroxymethyl | 37.2 | -11.9 |
| fluoromethyl | 34.5 | -12.6 |
| aminomethyl | 37.8 | -13.1 |
| isopropenyl | 39.2 | -6.5 |
| cyclobutyl | 39.2 | -9.7 |
| methoxy | 48.0 | -4.4 |